[1,5] hydrogen shift: 21 computed examples (gas phase, no zero-point energy; closed-shell steps only)

(barrier, reaction energy; kJ/mol)
C=C=C=NCC(C)OC | CC#C/N=C/C(C)OC | 286 ± 3 | -39 ± 3
CC[Si]1(C)C(C#N)=C1/N=C\O | CC[Si@@]1(C)/C(=N/C=O)[C@@H]1C#N | 148 ± 3 | +28 ± 3
NC1=C(O)N=C(S)C1 | NC1C=C(S)N=C1O | 146 ± 2 | +2 ± 2
CC#CC1=CCNCC1 | C=C=C=C1CCNCC1 | 303 ± 3 | +47 ± 3
CC(=O)C1C=C[NH+]=C1CCl | CC(=[OH+])C1C=CN=C1CCl | 222 ± 3 | +107 ± 3
FC(=S)C1=NC1CCl | F/C(S)=C1N=C\1CCl | 300 ± 3 | +73 ± 2
C/N=N\C(=C=S)CO | C=N/N=C(\C=S)CO | 87 ± 2 | -74 ± 3
CC(=O)C1=C(C)N1 | C=C1N/C1=C(\C)O | 163 ± 2 | -16 ± 2
OC1(F)C=C=CC2=C1S2 | O[C@@]1(F)C#CC=C2S[C@H]21 | 174 ± 3 | -40 ± 3
O=CC1=C(O)CCP1 | O=C1CCP/C1=C/O | 14 ± 2 | -7 ± 2
N=C/C(O)=C\S | N/C=C(\O)C=S | 266 ± 2 | -39 ± 2
C=CN1COC=C(C)C1=S | C=C=[N+]1COCC(C)=C1[S-] | 359 ± 9 | +221 ± 3
CC(N)=C=C=C[SiH3] | CC(=N)C#CC[SiH3] | 195 ± 2 | -32 ± 2
C/C=C/C(=C=N)C(C)C | CC/C=C(\C#N)C(C)C | 158 ± 3 | -117 ± 3
C=C=C(C)C(Cl)=C(C)C | C=C/C(C)=C(/Cl)C(=C)C | 124 ± 3 | -53 ± 3
C=CC1=CC1CC#N | C/C=C1C=C/1CC#N | 284 ± 2 | +37 ± 2
C=C=C(C)/C(Cl)=C/C | C=C/C(C)=C(/Cl)C=C | 282 ± 2 | -57 ± 2
CC(=C/C=O)/N=C(/C)N | C/C(C=C=O)=N/C(C)N | 135 ± 3 | +56 ± 3
CC#CC1=C(N)OSCC1 | CC=C=C1CCSOC1=N | 193 ± 3 | +11 ± 3
CC(CF)/C(N)=C(/C=O)CS | CC(CF)C(=N)/C(=C\O)CS | 35 ± 3 | +27 ± 3
C=C(C#CCSC)OC | COC(C)=C=C=CSC | 274 ± 3 | +14 ± 3